Calculated start, saddle point and product (gas phase, electronic energies; machine-learned potential, ±0.4 kcal/mol)

C=C(CC)OC#CCC → C=C=CC.CCC=C=O

Reactant (Å):
C 0.48 1.49 -3.04
C 0.23 1.06 -1.81
C 1.09 1.25 -0.60
C 0.43 2.15 0.44
O -1.00 0.42 -1.60
C -1.05 -0.49 -0.66
C -1.18 -1.32 0.20
C -1.26 -2.33 1.26
C -0.06 -2.24 2.21
H -0.22 1.31 -3.84
H 1.38 2.05 -3.24
H 2.03 1.68 -0.94
H 1.32 0.28 -0.16
H -0.51 1.72 0.78
H 0.24 3.14 0.03
H 1.08 2.25 1.31
H -1.31 -3.32 0.82
H -2.18 -2.18 1.83
H -0.00 -1.26 2.67
H -0.13 -2.99 2.99
H 0.87 -2.41 1.66

Transition state (Å), 46.3 kcal/mol above it:
C -0.03 1.83 -2.92
C 0.11 1.22 -1.76
C 0.63 1.03 -0.50
C 0.20 1.98 0.61
O -1.30 -0.25 -2.05
C -1.21 -0.96 -1.07
C -0.75 -1.29 0.05
C -0.65 -2.17 1.24
C 0.64 -1.90 2.02
H -0.72 1.47 -3.67
H 0.56 2.71 -3.12
H 1.68 0.73 -0.50
H 0.09 -0.10 -0.13
H -0.88 2.10 0.60
H 0.65 2.97 0.48
H 0.50 1.59 1.58
H -0.67 -3.21 0.92
H -1.51 -2.01 1.90
H 0.67 -0.87 2.38
H 0.70 -2.56 2.88
H 1.51 -2.07 1.39

Product (Å), at -3.0 kcal/mol:
C -0.16 1.92 -2.98
C 0.50 1.96 -1.85
C 1.16 2.02 -0.72
C 0.61 2.61 0.55
O -0.87 -1.20 -2.13
C -0.75 -1.12 -0.98
C -0.64 -1.07 0.33
C -0.95 -2.25 1.22
C 0.27 -2.71 2.00
H -0.76 1.06 -3.23
H -0.10 2.73 -3.69
H 2.17 1.63 -0.69
H -0.28 -0.13 0.74
H -0.42 2.92 0.42
H 1.19 3.48 0.85
H 0.66 1.89 1.37
H -1.33 -3.06 0.60
H -1.75 -1.98 1.91
H 0.65 -1.90 2.63
H 0.02 -3.55 2.65
H 1.06 -3.02 1.33

Changing bonds at start, saddle and product (Å; atoms numbered as listed): C2-O5 1.40, 2.06, 3.46; C3-H13 1.09, 1.31, 2.97; C7-H13 2.99, 1.47, 1.08